Calculated reactions, lowest barriers found (electronic energies, gas phase; products apart; from a machine-learned potential, ±0.018 eV)

**O=C(O)CC1CCOC1=O**
  O=C1C[C@@H]2CCO[C@]2(O)O1   Ea = 1.92 eV; reaction energy 0.39 eV
  O=C1OCCC1C=C(O)O   Ea = 2.57 eV; reaction energy 0.93 eV
  OC1(O)CC2=C(OCC2)O1   Ea = 2.65 eV; reaction energy 1.92 eV
  CC1CCOC1=O.O=C=O   Ea = 3.36 eV; reaction energy -0.19 eV  (loss of carbon dioxide)
  O.O=C=CC1CCOC1=O   Ea = 3.48 eV; reaction energy 1.75 eV  (loss of water)
  O=CCC(C=O)CC(=O)O   Ea = 3.63 eV; reaction energy 0.98 eV
  O=C(O)CC1=C(O)OCC1   Ea = 3.71 eV; reaction energy 1.06 eV  ([1,3] hydrogen shift)
  C=CC(CC(=O)O)C(=O)O   Ea = 3.82 eV; reaction energy 0.45 eV

**CC(C)=C(C=O)CN(C)O**
  C=C(C)/C(=C\O)CN(C)O   Ea = 1.39 eV; reaction energy 0.42 eV  ([1,5] hydrogen shift)
  C=C(C=O)C(C)C.C=NO   Ea = 2.08 eV; reaction energy 0.42 eV
  CN1C/C(=C/O)C(C)(C)O1   Ea = 2.35 eV; reaction energy -0.06 eV
  CN1CC(C=O)C(C)(C)O1   Ea = 2.72 eV; reaction energy -0.40 eV
  CC(C)=C(C)C=O.CN=O   Ea = 4.47 eV; reaction energy 0.91 eV